Calculated reactions, lowest barriers found (gas phase, no zero-point energy; ±3 kJ/mol)

reaction, reaction energy, barrier (kJ/mol)
C=NC1=C(C(=C)O)OC1 -> OC1=C2OCC2=NCC1 | -51 | 101
C=NC1=C(C(=C)O)OC1 -> C=NC(=C)C(=O)C(=C)O | -98 | 120